Calculated relative energies of isomers, eV (electronic energies, gas phase; best shapes found)

N#CC(=O)/C=C(\O)C#N < N#CC(=O)CC(=O)C#N < N#CC(=O)/C=C(/O)C#N
0.00, 0.29 ± 0.03, 0.35 ± 0.03

CC(F)(CO)C1=C(S)NCO1 < C=[NH+]/C(S)=C(\[O-])C(C)(F)CO < CC(F)(CO)C1=C([S-])[NH2+]CO1
0.00, 0.29 ± 0.03, 0.64 ± 0.03

CCN(CS)C(C)=O < CCO/C(C)=N/CS < CCO/C(C)=[NH+]/C[S-]
0.00, 0.68 ± 0.02, 1.73 ± 0.02

CCC1=NCCC1OC < C/C=C1/NCCC1OC < C=CC(OC)C(=N)CC < CC=C=NCCCOC < CCC1=[NH+][CH-]CC1OC
0.00, 0.33 ± 0.03, 0.70 ± 0.03, 1.28 ± 0.03, 1.69 ± 0.03

C=NC([SiH3])C=O < C=N/C([SiH3])=C/O < OC1CN=C1[SiH3] < CN1[SiH2]/C1=C\O < C/N=C(\[SiH2-])C=[OH+]
0.00, 0.15 ± 0.02, 0.57 ± 0.02, 0.75 ± 0.02, 1.58 ± 0.09

CC#CCC(=S)NC < C=C(NC)SC#CC < C=C1S[C]C(C)N1C < C=C([N-]C)[S+]=C=CC
0.00, 0.96 ± 0.02, 1.45 ± 0.02, 3.00 ± 0.03

ClC1=C=C2SCC2=CS1 < S=CC1=C(C#CCl)SC1 < C#CCSC#CC(=S)Cl < C=C1C=[S+]C(Cl)=C=C1[S-] < Cl[S+]1C#C[C-]2SCC2=C1
0.00, 0.04 ± 0.03, 0.84 ± 0.03, 1.04 ± 0.09, 1.70 ± 0.03

C[BH2-]/[NH+]=C\C#CCNC < CBC(N)C#CCNC < CBC(N)/C=C1\CN1C
0.00, 0.01 ± 0.03, 0.22 ± 0.03

CC1(Cl)CC=CC1 < C[C@H]1CC=C[C@H]1Cl < ClCC1CC=CC1
0.00, 0.05 ± 0.02, 0.12 ± 0.02

CC(=N)C(=O)C(C)C < C=C(N)C(=O)C(C)C < C=C(N)C(O)=C(C)C < CC(C)C1=C(N)CO1 < C=C1NC1(O)C(C)C < CC(C)C1(O)CC1=N < CC(C)/C(O)=C1\CN1
0.00, 0.03 ± 0.02, 0.55 ± 0.02, 1.50 ± 0.02, 1.61 ± 0.02, 1.62 ± 0.02, 1.80 ± 0.02